Loss of methylamine, calculated reaction energy and barrier (gas phase, electronic energies; products apart; closed-shell steps only; ±0.6 kcal/mol)

(reaction energy, barrier; kcal/mol)
CNC(C)=C(O)O → C=C=C(O)O.CN: 43, 72
CNN(C)CC(C)CO → C=NCC(C)CO.CN: -5, 68
C=C=C=NC(O)NC → C=C=C=NC=O.CN: 12, 37
C#C[C@@H](F)[C@H](O)NC → C#CC(F)C=O.CN: 19, 43
NCC(O)CSCO → CN.O=CCSCO: 20, 88
CNC1N=C(F)CO1 → CN.Fc1cocn1: 12, 51